Calculated reactions and barriers (gas phase, no zero-point energy; products apart; ±3 kJ/mol)

NC[C@@:1]1(C(=S)Cl)C[C@H:2]1N → NC/[C:1](C[CH:2]=[NH2+])=C(\[S-])Cl (ring opening): broken C1-C2; reaction energy 78 kJ/mol, Ea = 111 kJ/mol

N[C@@H]1C[C@@]1(C[NH2:1])[C:2](Cl)=[S:3] → N[C@@H]1C[C@]12C[NH:1][C@:2]2(Cl)[SH:3] (rearrangement): broken N1-H4; formed N1-C2, S3-H4; reaction energy 49 kJ/mol, Ea = 185 kJ/mol

N[C@H]1[C@:2](C[NH2:1])(C(=S)Cl)[CH2:3]1 → NC1/[C:2](=C(/[S-])Cl)C[NH2+:1][CH2:3]1 ([1,3] shift of a group): broken C2-C3; formed N1-C3; reaction energy 27 kJ/mol, Ea = 199 kJ/mol

NC[C@:1]1([C:2](=S)[Cl:3])[C@H](N)[CH2:4]1 → NC[C:1](C(N)[CH2:4][Cl:3])=[C:2]=S (rearrangement): broken C1-C4, C2-Cl3; formed Cl3-C4; reaction energy -4 kJ/mol, Ea = 246 kJ/mol

CC/C(=[CH:1]/O)[S:2][CH2:3][SiH3:4] → CCC([CH2:1]O)=[S:2].[CH2:3]=[SiH2:4] (fragmentation): broken S2-C3, Si4-H5; formed C1-H5; reaction energy 179 kJ/mol, Ea = 226 kJ/mol

CC/C(=C/[OH:1])[S:2][CH2:3][SiH3] → CCC(C=[O:1])=[S:2].[SiH3][CH3:3] (fragmentation): broken O1-H4, S2-C3; formed C3-H4; reaction energy 54 kJ/mol, Ea = 259 kJ/mol

CC/[C:1](=C/[OH:2])SC[SiH3] → CC[CH:1](C=[O:2])SC[SiH3] (rearrangement): broken O2-H3; formed C1-H3; reaction energy -15 kJ/mol, Ea = 270 kJ/mol